[R]CC=O with trimethylamine: calculated barriers against R (gas phase, electronic energies; relative to separate molecules; closed-shell steps only; lowest routes found; from a machine-learned potential, ±0.7 kcal/mol)

R = isopropenyl: C=C(C)CC=O.CN(C)C → C=C(C)CC(OC)N(C)C

barrier, kcal/mol
CN(C)C.NCC=O → COC(CN)N(C)C: 58.2
CN(C)C.O=CCC(F)(F)F → COC(CC(F)(F)F)N(C)C: 59.1
CN(C)C.O=CCC(F)F → COC(CC(F)F)N(C)C: 60.6
CN(C)C.O=CCB(O)O → COC(CB(O)O)N(C)C: 67.0
C=C(C)CC=O.CN(C)C → C=C(C)CC(OC)N(C)C: 67.4